Calculated reaction path (electronic energies, gas phase; machine-learned potential, ±0.5 kcal/mol)

CO/C(F)=C/CCl → C=CC(F)(Cl)OC ([1,3] shift of a group)

13
reactant, positions in Å
C 0.67 -1.66 1.62
O 1.08 -0.42 1.04
C 0.43 -0.08 -0.07
F 0.38 -1.07 -0.98
C -0.07 1.12 -0.33
C -0.67 1.48 -1.63
Cl -2.44 1.78 -1.48
H 1.20 -1.74 2.56
H 0.92 -2.50 0.97
H -0.41 -1.65 1.80
H -0.02 1.85 0.46
H -0.55 0.69 -2.37
H -0.26 2.41 -2.03

13
transition state, 36.2 kcal/mol above the reactant
C 0.16 -1.61 1.49
O 0.76 -0.35 1.07
C 0.60 -0.01 -0.15
F 0.39 -0.98 -0.99
C 0.66 1.31 -0.59
C -0.16 1.57 -1.64
Cl -2.20 0.46 -0.36
H 0.33 -1.64 2.56
H 0.64 -2.44 0.99
H -0.90 -1.54 1.24
H 0.90 2.05 0.16
H -0.47 0.80 -2.33
H -0.46 2.58 -1.86

13
product, -3.4 kcal/mol relative to the reactant
C 0.23 -1.61 1.51
O 0.44 -0.30 0.97
C -0.30 0.02 -0.11
F -0.13 -0.90 -1.11
C 0.08 1.39 -0.57
C 0.38 1.67 -1.84
Cl -2.08 -0.00 0.26
H 0.90 -1.68 2.36
H 0.46 -2.37 0.77
H -0.80 -1.71 1.84
H 0.08 2.13 0.21
H 0.37 0.90 -2.60
H 0.65 2.67 -2.12

Bond lengths, start to saddle to product (Å; atoms in order): C6–Cl7 1.80, 2.65, 3.64; C3–Cl7 3.70, 2.86, 1.82